Isomers by computed energy, kcal/mol (electronic energies, gas phase; best shapes found; ±0.6 kcal/mol)

CO[C@@H](C)C(=S)C[C@@H](C)Br < CO[C@@H](C)C(=S)[C@@H](C)CBr ≈ CO/C(C)=C(/S)CC(C)Br < COC(C)C(=S)CCCBr
0, 1, 1, 3

OCNCBr < ONCCBr < O[NH2+]C[CH-]Br
0, 32, 96

C[C@@H]1CC[C@](C)(Br)N1O < CCCCC(C)(Br)N=O < CC1CCC(C)(Br)[NH+]1[O-]
0, 23, 25

C[C@@]12CCC[C@]1(Cl)CC2 < CC1CCC=C(Cl)CC1 ≈ C=C1CCCC(Cl)CC1 < C=C(C)CCCC(=C)Cl
0, 1, 1, 17

C[C@@H]1S[C@H](Cl)C[C@H]1O < C[C@@H](Cl)S[C@@H](C)C=O < CCSC(Cl)CC=O < C=C[C@H](O)C[C@H](S)Cl
0, 10, 12, 23

N=CB(O)F < O=BNCF < NC(F)B=O < N=C(F)BO < OB1NC1F
0, 21, 38, 42, 49